Hydrogen transfer between molecules, calculated barrier (electronic energies, gas phase; relative to the pair in contact; machine-learned potential)

barrier in kcal/mol
C=C/C=C/C(C)C.[CH2-]C#N → C=C/[C-]=C/C(C)C.CC#N: 24.2 ± 0.7
C=C(C)Cl.C[O-] → CO.[CH-]=C(C)Cl: 10.8 ± 0.4
C=C/C=C\CCl.[OH-] → C=[C-]/C=C\CCl.O: 8.8 ± 0.5
C/C=C/c1ccccc1.C[O-] → C=C[CH-]c1ccccc1.CO: 2.0 ± 0.4
C=CC.[OH-] → O.[CH-]=CC: 9.8 ± 0.2
C=CC=C.C[O-] → C=[C-]C=C.CO: 10.6 ± 0.2
C=C(C)CCl.[OH-] → C=C([CH2-])CCl.O: 8.4 ± 0.4
C=C/C=C/COC.C[O-] → C=C/C=[C-]/COC.CO: 7.4 ± 0.4
C=C/C=C/c1ccco1.[OH-] → C=C/C=[C-]/c1ccco1.O: 4.1 ± 0.4
C=C/C=C/CC.[NH4+] → C[CH+]/C=C/CC.N: 15.6 ± 0.5
C/C=C/C(F)F.[CH2-]C#N → C/C=C/[C-](F)F.CC#N: 22.5 ± 0.6
C=C/C=C/c1ccncc1.C[O-] → C=C/C=C/C1=C=C[N-]C=C1.CO: 8.9 ± 0.8
C=C/C=C/S(C)(=O)=O.[CH2-]C#N → C=C/C=C/S(=C)(=O)[O-].CC#N: 9.8 ± 0.8
C/C=C/CF.[OH-] → O.[CH2-]/C=C/CF: 6.7 ± 0.4
C#C/C=C\C=C.C[O-] → CO.[CH-]=C=C=CC=C: 1.0 ± 0.3